Hydrogen shift, calculated barrier and reaction energy (electronic energies, gas phase; closed-shell steps only)

barrier, reaction energy in kcal/mol
- O/C=C/C=C1/C=CC=[O+]1 → O=C/C=C/c1ccc[oH+]1: 68.8 ± 0.4, +49.6 ± 0.4
- C=C1OC=CN(CC)C1Cl → C=C1OCC=[N+](CC)[C-]1Cl: 51.0 ± 0.7, +26.8 ± 0.7
- CC(=O)Cn1cccc1 → C=C([O-])C[N+]1=CCC=C1: 75.0 ± 0.6, +61.9 ± 0.6
- C[C@@H]1CCN[C@@H](C)[C@@H]1F → C[C@@H]1CC[NH2+][C@@H](C)[C-]1F: 78.4 ± 0.6, +77.6 ± 0.6
- ClCC(Cl)C1=CCCO1 → ClCC(Cl)C1=C[CH-]C[OH+]1: 85.8 ± 0.6, +72.0 ± 0.6
- NN1C=C(Cl)OC1 → NN1[CH-][O+]=C(Cl)C1: 69.8 ± 0.5, +38.5 ± 0.5
- CN1[SiH2]ONC1(C)CO → CN1[SiH-]O[NH2+]C1(C)CO: 68.1 ± 0.6, +42.4 ± 0.6
- CC1=CC[SiH2]/C1=C\N → CC1=C(C=[NH2+])[SiH-]CC1: 65.1 ± 0.6, +48.6 ± 2.1
- CN1C(=S)CCC1N → CN1C(=[NH2+])CCC1[S-]: 74.2 ± 0.6, +22.6 ± 0.6
- C[C@@H]1CCN[C@@H](C)[C@@H]1F → C[C@@H]1[CH-]C[NH2+][C@@H](C)[C@@H]1F: 77.1 ± 0.7, +73.4 ± 0.7